Isomers by computed energy, kcal/mol (electronic energies, gas phase; best shapes found; from a machine-learned potential, ±0.7 kcal/mol)

isomer,energy
CC[C@]1(N)NC=C[C@]1(C)Cl,0.0
CCC(=N)C(C)(Cl)/C=C\N,7.7
CC[C@]1(N)[C@@H](C=N)[C@]1(C)Cl,20.0

isomer,energy
C#CCC(O)/C=C/C(=O)CCl,0.0
C=C=CC(/C=C/O)C(=O)CCl,1.4
C#CC[C@H]1O[C@H]1CC(=O)CCl,13.0